Computed reactions, easiest found (electronic energies, gas phase; relative to separate molecules; products apart, ions in contact; closed-shell steps only)

# C=CCCOP(=O)([O-])O

| product | barrier (kcal/mol) | reaction energy (kcal/mol) |
|---|---|---|
| C=C1CCOP1([O-])(O)O | 60.4 ± 0.6 | 39.3 ± 0.6 |
| C=C.C=COP(=O)([O-])O | 79.2 ± 0.6 | 16.0 ± 0.6 |

# C=NC#CBO.N=C1C=NCC1

| product | barrier (kcal/mol) | reaction energy (kcal/mol) |
|---|---|---|
| OBC1=C=NCNC12C=NCC2 | 6.3 ± 0.8 | -17.1 ± 0.9 |
| C=[N+]=C=C(BO)NC1=C[N-]CC1 | 22.3 ± 0.9 | 4.2 ± 0.9 |
| N=C1CC=NC1CNC#CBO | 33.7 ± 0.9 | -25.7 ± 0.8 |
| CN(C#CBO)C1N=CCC1=N | 35.2 ± 0.8 | -19.6 ± 0.8 |

# COC(O)(C=O)CO

| product | barrier (kcal/mol) | reaction energy (kcal/mol) |
|---|---|---|
| CO.O=CC(=O)CO | 50.2 ± 0.3 | 14.9 ± 0.3 |
| CO[C@]1(O)CO[C@H]1O | 50.7 ± 0.4 | 9.3 ± 0.3 |
| C=O.O/C=C(/O)CO | 55.5 ± 0.3 | 26.2 ± 0.3 |
| CO[C@]1(O)CO[C@@H]1O | 60.1 ± 0.4 | 9.9 ± 0.3 |
| C=O.COC(O)C=O | 94.1 ± 0.3 | 22.6 ± 0.3 |

# C=C(C)N1COC1=C=CC

| product | barrier (kcal/mol) | reaction energy (kcal/mol) |
|---|---|---|
| C/C1=N\COC#CC(C)C1 | 33.7 ± 0.7 | 7.0 ± 0.8 |
| C=NC(=C)C.CC=C=C=O | 35.1 ± 0.7 | 3.0 ± 0.7 |
| C/C=C1\C[C-](C)[N+]2=C1OC2 | 37.2 ± 0.7 | 17.8 ± 0.7 |
| C=C(C)N=C=C=CC.C=O | 39.1 ± 0.7 | 10.1 ± 0.7 |

# O=NC(Cc1ccccc1)C(=O)O

| product | barrier (kcal/mol) | reaction energy (kcal/mol) |
|---|---|---|
| O=C=O.[O-]/[NH+]=C/Cc1ccccc1 | 32.6 ± 0.9 | -11.3 ± 0.9 |
| C=C1C=CC=CC1O/N=C\C(=O)O | 51.8 ± 0.9 | 28.4 ± 0.9 |

# C[C@]1(O)C[C@H]1C#CON

| product | barrier (kcal/mol) | reaction energy (kcal/mol) |
|---|---|---|
| CC(=O)CC=C=CON | 23.7 ± 0.6 | -27.4 ± 0.6 |
| CC(=O)C(C)C#CON | 72.1 ± 0.7 | -19.2 ± 0.6 |